Lowest calculated barriers found (electronic energies, gas phase; products apart; closed-shell steps only)

C/N=N\C(=O)OC1=CC1
1. C=N/N=C(\O)OC1=CC1; barrier 38 ± 1 kcal/mol; reaction energy -8 ± 1 kcal/mol

O=C=C1CC(=O)N1
1. C=C([O-])[NH+]=C=C=O; barrier 54 ± 2 kcal/mol; reaction energy +45 ± 2 kcal/mol
2. O=C=C1CC(O)=N1; barrier 63 ± 1 kcal/mol; reaction energy +12 ± 1 kcal/mol
3. O=C1O[C@]23C[C@]12N3; barrier 71 ± 1 kcal/mol; reaction energy +50 ± 1 kcal/mol
4. NC(=C=O)C=C=O; barrier 85 ± 1 kcal/mol; reaction energy +7 ± 1 kcal/mol
5. O=C=C1C=C(O)N1; barrier 87 ± 1 kcal/mol; reaction energy +29 ± 1 kcal/mol

CC1CCOC=C1CN
1. C/C=C(/C=O)CN.C=C; barrier 54 ± 1 kcal/mol; reaction energy +27 ± 1 kcal/mol
2. C=C[C@H](C)[C@H](C=O)CN; barrier 74 ± 1 kcal/mol; reaction energy +8 ± 1 kcal/mol
3. C[C@H]1CCOC[C@]12CN2; barrier 82 ± 1 kcal/mol; reaction energy +13 ± 1 kcal/mol
4. C=C(CN)C(C)CC=O; barrier 104 ± 1 kcal/mol; reaction energy +8 ± 1 kcal/mol

CC[C@H]1[C@@H](N)[C@@H]1Br
1. CCC(C=N)CBr; barrier 54 ± 1 kcal/mol; reaction energy -13 ± 1 kcal/mol
2. CC/C(=C\Br)CN; barrier 63 ± 1 kcal/mol; reaction energy -7 ± 1 kcal/mol

CN1NC(C)(C)C1(C)F
1. C=NC(C)(F)C(C)(C)N; barrier 72 ± 1 kcal/mol; reaction energy -27 ± 1 kcal/mol

C/C=C(\C)C(OC)C1=COC1
1. C=C(C=O)C(OC)/C(C)=C/C; barrier 27 ± 1 kcal/mol; reaction energy -27 ± 1 kcal/mol
2. C=O.CC/C(C)=C/C1=COC1; barrier 44 ± 1 kcal/mol; reaction energy +5 ± 1 kcal/mol
3. C/C=C(\C)C=C1COC1.C=O; barrier 47 ± 1 kcal/mol; reaction energy +5 ± 1 kcal/mol
4. CC[C@@]1(C)[C@H]2OC=C2[C@H]1OC; barrier 69 ± 1 kcal/mol; reaction energy +23 ± 1 kcal/mol

C=NCOCC=O
1. C1=COCNCO1; barrier 41 ± 1 kcal/mol; reaction energy -9 ± 1 kcal/mol
2. C=NC.O=CC=O; barrier 45 ± 1 kcal/mol; reaction energy +10 ± 1 kcal/mol
3. C1=NCOCCO1; barrier 46 ± 1 kcal/mol; reaction energy -12 ± 1 kcal/mol
4. OC1CN=COC1; barrier 49 ± 1 kcal/mol; reaction energy -24 ± 1 kcal/mol
5. C=NCO/C=C/O; barrier 71 ± 1 kcal/mol; reaction energy +9 ± 1 kcal/mol

COC(=C=O)C1(NCBr)CN1
1. COC1=C(NCBr)NCC1=O; barrier 34 ± 1 kcal/mol; reaction energy -50 ± 1 kcal/mol
2. C=O.OC#CC1(NCBr)CN1; barrier 72 ± 1 kcal/mol; reaction energy +38 ± 1 kcal/mol
3. C/N=C(/NCBr)C(=C=O)OC; barrier 74 ± 1 kcal/mol; reaction energy -13 ± 1 kcal/mol